Loss of hydrogen fluoride, calculated (gas phase, no zero-point energy; products apart; closed-shell steps only; ±0.6 kcal/mol)

(barrier, reaction energy; kcal/mol)
CCNC(C)(F)OCC>>CC/N=C(\C)OCC.F  31.9  8.7
CCC(N)(F)/N=C/CCl>>CCC(=N)/N=C/CCl.F  35.0  14.2
O=C(F)C1CC[SiH2]1>>F.O=C=C1CC[SiH2]1  56.7  27.6
CC[C@H](F)[C@@H](S)CBr>>CC/C=C(/S)CBr.F  59.4  13.1
NOB(CCF)N[SiH3]>>F.[SiH3]NB1CCNO1  65.4  2.4
C[C@]1(F)CC2=CN[C@@H]21>>C=C1CC2=CNC12.F  68.0  22.3